Retro-[2+2] cycloaddition, calculated barrier (gas phase, no zero-point energy; closed-shell steps only; machine-learned potential)

barrier in kcal/mol
- COC(=O)CN1COC12CC2 → C=NCC(=O)OC.O=C1CC1: 40.4 ± 0.8
- O=C1[C@H](N=S)C[C@H]1F → C=CN=S.O=C=CF: 47.1 ± 2.1
- C=NC1=NC(N)C1 → C=CN.C=NC#N: 51.7 ± 0.5
- CO[C@]1(S)OC[C@@H]1C → C/C=C(/S)OC.C=O: 53.3 ± 0.6
- O=C=C1[C@@H](CBr)N[C@H]1O → N=CCBr.O=C=C=CO: 54.6 ± 0.7
- CC(=S)[C@H]1C[C@@H](F)O1 → C=CF.CC(=S)C=O: 66.5 ± 0.6
- O/C=C/C1C=NC1 → C#N.C=C/C=C/O: 66.5 ± 2.1
- CC(O)C1CCC1 → C=C.C=CC(C)O: 67.4 ± 2.0
- C=C1SC(=N)C1(F)CC=O → C=C=C(F)CC=O.N=C=S: 72.3 ± 0.7
- CC(N)C1=COC1 → C#CC(C)N.C=O: 80.0 ± 0.5